Easiest reactions found, calculated (electronic energies, gas phase; relative to separate molecules; machine-learned potential, ±2 kJ/mol)

B.N#CCN=C=O
→ BO/C=N/CC#N: reaction energy -173 kJ/mol, barrier 16 kJ/mol  (addition)
B.C#CCN=C=O
→ BO/C=N/CC#C: reaction energy -166 kJ/mol, barrier 14 kJ/mol  (addition)
→ BOC1=NCC1=C: reaction energy -217 kJ/mol, barrier 130 kJ/mol
B.O=C=NCCCl
→ BO/C=N/CCCl: reaction energy -165 kJ/mol, barrier 15 kJ/mol  (addition)
B.O=C=NCC(F)(F)F
→ BO/C=N/CC(F)(F)F: reaction energy -170 kJ/mol, barrier 15 kJ/mol  (addition)
B.O=C=NCC(F)F
→ BO/C=N/CC(F)F: reaction energy -171 kJ/mol, barrier 14 kJ/mol  (addition)
CC(C)CN=C=O.FB(F)F
→ CC(C)C/N=C(\F)OB(F)F: reaction energy 56 kJ/mol, barrier 117 kJ/mol